Calculated reactions, lowest barriers found (gas phase, no zero-point energy; relative to separate molecules; machine-learned potential, ±0.8 kcal/mol)

product, reaction energy, barrier (kcal/mol)

Start: C=C(C)OP.NN1C/C1=C/O
CC(C)(OP)C1(C=O)CN1N	-42.5	19.4  (addition)